[R]C(=O)CCC(=O)CN: computed barriers for 5 substituents R (gas phase, no zero-point energy; lowest routes found; machine-learned potential, ±0.7 kcal/mol)

R = hydroxymethyl: NCC(=O)CCC(=O)CO → NCC1=CCC(O)(CO)O1

| R | barrier (kcal/mol) | reaction energy (kcal/mol) |
|---|---|---|
| methyl | 45.7 | +8.3 |
| H | 47.8 | +6.7 |
| hydroxymethyl | 48.7 | +8.7 |
| carboxymethyl | 45.5 | +6.6 |
| trimethylsilyl | 42.9 | +6.9 |